Lowest calculated barriers found (electronic energies, gas phase; reactants and products apart; closed-shell steps only; from a machine-learned potential)

{"reactant": "COC1NC=C1CCl", "reactions_kcal_mol": [{"product": "CO/C=C(/C=N)CCl", "barrier": 25.9, "reaction_energy": -18.9, "error": 0.6, "type": "ring opening"}, {"product": "C=C(C=N)C(Cl)OC", "barrier": 32.4, "reaction_energy": -19.8, "error": 0.6}, {"product": "C=O.ClCC1=CNC1", "barrier": 51.7, "reaction_energy": 13.9, "error": 0.6, "type": "loss of formaldehyde"}, {"product": "COC1=[NH+][CH-]C1CCl", "barrier": 60.0, "reaction_energy": 31.0, "error": 0.6, "type": "[1,2] hydrogen shift"}]}

{"reactant": "CC1OC1=C=CO", "reactions_kcal_mol": [{"product": "CC(O)C#CC=O", "barrier": 33.8, "reaction_energy": -23.4, "error": 0.3}, {"product": "CC1O/C1=C\\C=O", "barrier": 40.5, "reaction_energy": -27.1, "error": 0.3, "type": "[1,3] hydrogen shift"}, {"product": "CC(=O)C=C=CO", "barrier": 45.5, "reaction_energy": -33.5, "error": 2.0}, {"product": "C[C@@H]1C#C[C@@H](O)O1", "barrier": 49.4, "reaction_energy": 33.4, "error": 0.3, "type": "[1,3] shift of a group"}, {"product": "CC1C(=O)/C1=C\\O", "barrier": 50.6, "reaction_energy": -17.1, "error": 2.0, "type": "[1,3] shift of a group"}, {"product": "CCOC#CC=O", "barrier": 54.7, "reaction_energy": -11.2, "error": 0.4}]}

{"reactant": "C=C(N=O)C(C)(C)OC", "reactions_kcal_mol": [{"product": "C=O.CC(C)=C(C)N=O", "barrier": 40.1, "reaction_energy": 3.7, "error": 0.6, "type": "loss of formaldehyde"}, {"product": "COCC(N=O)=C(C)C", "barrier": 55.3, "reaction_energy": -2.8, "error": 0.7, "type": "[1,3] shift of a group"}, {"product": "C=C=NOC.CC(C)=O", "barrier": 91.2, "reaction_energy": 8.8, "error": 0.6, "type": "loss of acetone"}]}

{"reactant": "NCN=C=O.O/C=C/NS", "reactions_kcal_mol": [{"product": "NC/N=C(/O)C(C=O)NS", "barrier": 29.2, "reaction_energy": -12.1, "error": 0.7, "type": "addition"}, {"product": "N/C=N/C(=O)C(O)CNS", "barrier": 29.4, "reaction_energy": -30.1, "error": 0.7, "type": "addition"}]}

{"reactant": "C/C=C1\\CC(F)S1", "reactions_kcal_mol": [{"product": "C/C=C1\\C=CS1.F", "barrier": 59.4, "reaction_energy": 16.8, "error": 0.5, "type": "loss of hydrogen fluoride"}, {"product": "CCC(=S)/C=C/F", "barrier": 79.6, "reaction_energy": 0.1, "error": 0.6}, {"product": "C/C=C\\CC(F)=S", "barrier": 91.2, "reaction_energy": -1.8, "error": 0.7}]}

{"reactant": "CS[C@@H](C)[C@@H](N)/C=C/CO", "reactions_kcal_mol": [{"product": "C[C@@H]1SC[C@H](CO)C[C@@H]1N", "barrier": 66.9, "reaction_energy": -23.0, "error": 2.1}, {"product": "CS[C@@H](C)[C@@H](N)C[C@H]1CO1", "barrier": 72.1, "reaction_energy": 8.8, "error": 0.7}, {"product": "CS[C@@H](C)[C@@H](N)CCC=O", "barrier": 72.2, "reaction_energy": -12.7, "error": 0.7}, {"product": "CS[C@@H](C)[C@H]1N[C@@H]1CCO", "barrier": 78.1, "reaction_energy": 8.7, "error": 0.7}, {"product": "C=C=C[C@H](N)[C@H](C)SC.O", "barrier": 80.8, "reaction_energy": 21.6, "error": 0.7, "type": "loss of water"}, {"product": "CCSC.N=C/C=C/CO", "barrier": 100.2, "reaction_energy": 15.9, "error": 0.7}]}

{"reactant": "C=N[C@@]1(N)C[C@]1(C)F", "reactions_kcal_mol": [{"product": "CC1(F)CCN=C1N", "barrier": 33.0, "reaction_energy": -41.3, "error": 0.6, "type": "[1,3] shift of a group"}, {"product": "C=NC(=N)C(C)(C)F", "barrier": 52.1, "reaction_energy": -18.5, "error": 0.6}, {"product": "C=NC1(N)CC1=C.F", "barrier": 68.1, "reaction_energy": 29.1, "error": 0.6, "type": "loss of hydrogen fluoride"}, {"product": "C=NC1(N)C=C1C.F", "barrier": 73.0, "reaction_energy": 33.9, "error": 0.6, "type": "loss of hydrogen fluoride"}]}

{"reactant": "S=C=C1[C@@H]2CO[C@@]1(Cl)C2", "reactions_kcal_mol": [{"product": "[S-]C#CC1C[O+]=C(Cl)C1", "barrier": 31.9, "reaction_energy": 28.8, "error": 2.1, "type": "ring opening"}]}

{"reactant": "N/C=C\\C(=O)O.NPC1CC1", "reactions_kcal_mol": [{"product": "NCC(C(=O)O)P(N)C1CC1", "barrier": 61.5, "reaction_energy": -16.8, "error": 0.8, "type": "addition"}, {"product": "NP[C@@H]1C[C@H]1[C@@H](N)CC(=O)O", "barrier": 82.2, "reaction_energy": -11.9, "error": 0.8, "type": "addition"}]}

{"reactant": "C/N=N\\[C@@](Cl)(Br)[C@H](O)CO", "reactions_kcal_mol": [{"product": "C=N/N=C(\\Br)C(O)CO.Cl", "barrier": 40.0, "reaction_energy": -7.3, "error": 0.7, "type": "loss of hydrogen chloride"}]}

{"reactant": "CS/C(C=O)=C(\\C)C(=N)N", "reactions_kcal_mol": [{"product": "CSC1=C(C)C(=N)NC1O", "barrier": 31.7, "reaction_energy": -12.1, "error": 0.7}, {"product": "C.C=C(C(=N)N)C(=S)C=O", "barrier": 71.3, "reaction_energy": 20.4, "error": 0.7, "type": "loss of methane"}, {"product": "CS[C@@H](C=O)[C@@]1(C)N=C1N", "barrier": 76.4, "reaction_energy": 24.0, "error": 0.7}]}

{"reactant": "CN[C@@H](F)O[C@@H](C)N", "reactions_kcal_mol": [{"product": "CC=N.CN.O=CF", "barrier": 35.7, "reaction_energy": 26.0, "error": 0.6}, {"product": "C/N=C/OC(C)N.F", "barrier": 36.5, "reaction_energy": 6.8, "error": 0.6, "type": "loss of hydrogen fluoride"}]}